Computed reactions and barriers (electronic energies, gas phase; reactants and products apart; closed-shell steps only; from a machine-learned potential)

COC[C@H]1C[C@:1]([OH:2])([O:3]C)[C@@H]1C>>COC[C@H]1C[C:1](=[O:2])[C@@H]1C.C[OH:3]
broken C1–O3, O2–H4; formed O3–H4
barrier 43.9 ± 0.5 kcal/mol, reaction energy 10.4 ± 0.4 kcal/mol

COC[C@@H]1[C@@H](C)[C@:2](OC)([OH:3])[CH2:1]1>>COC[C@H]([C@@H](C)[C:2](OC)=[O:3])[CH3:1]
broken C1–C2, O3–H4; formed C1–H4
barrier 65.3 ± 0.4 kcal/mol, reaction energy -28.2 ± 0.4 kcal/mol

C=CC[C:1]1=[CH:2]NO1.OOSCC[SH:3]>>C=CC[C:1]1([S:3]CCSOO)ON[CH2:2]1
broken S3–H4; formed C1–S3, C2–H4
barrier 40.9 ± 0.9 kcal/mol, reaction energy -25.5 ± 0.9 kcal/mol

C[P:3]([C:1]#[N:2])[CH3:4]>>C[P:3]1[C:1]([CH3:4])=[N:2]1
broken P3–C4; formed C1–C4, N2–P3
barrier 80.0 ± 2.0 kcal/mol, reaction energy 24.1 ± 0.4 kcal/mol

C[P:3]([C:1]#[N:2])[CH3:4]>>C[PH:3][CH2:4][N+:2]#[C-:1]
broken C1–P3, C4–H5; formed N2–C4, P3–H5
barrier 105.2 ± 0.4 kcal/mol, reaction energy 30.7 ± 0.3 kcal/mol

O=[N:1][S:2]C#[C:3]C1=NC1>>O=[N:1][C:3](=C=[S:2])C1=NC1
broken N1–S2; formed N1–C3
barrier 13.1 ± 0.6 kcal/mol, reaction energy -12.1 ± 0.6 kcal/mol

O=NSC#[C:1][C:2]1=N[CH2:3]1>>O=NSC#[C:1][CH2:3][N+]#[C-:2]
broken C1–C2, C2–C3; formed C1–C3
barrier 44.2 ± 0.7 kcal/mol, reaction energy -13.8 ± 0.6 kcal/mol

O/C=C\[NH:4][CH2:3][CH2:2]C=[CH2:1]>>C([CH3:1])=[CH2:2].O/C=C\[N:4]=[CH2:3]
broken C2–C3, N4–H5; formed C1–H5
barrier 48.5 ± 0.6 kcal/mol, reaction energy 14.2 ± 0.6 kcal/mol

O/[CH:4]=C\[NH:3]CC[CH:2]=[CH2:1]>>O[CH:4]1C=[N:3]CC[CH2:2][CH2:1]1
broken N3–H5; formed C1–C4, C2–H5
barrier 57.2 ± 0.6 kcal/mol, reaction energy -19.3 ± 0.6 kcal/mol

BC[CH:1]([OH:2])[O:3]C(CCC)=[CH2:4]>>BC[CH:1]=[O:2].CCCC(=[O:3])[CH3:4]
broken C1–O3, O2–H5; formed C4–H5
barrier 31.8 ± 0.7 kcal/mol, reaction energy 0.0 ± 0.7 kcal/mol

C=C(CCC)[O:4][CH:2](C[BH2:1])[OH:3]>>C=C(CCC)[OH+:4][BH2-:1]C[CH:2]=[O:3]
broken C2–O4, O3–H5; formed B1–O4, O4–H5
barrier 47.5 ± 0.7 kcal/mol, reaction energy -11.5 ± 0.7 kcal/mol

BC[CH:1]([OH:2])[O:3]C(=C)CCC>>BC[CH:1]=[O:2].C=C(CCC)[OH:3]
broken C1–O3, O2–H4; formed O3–H4
barrier 48.4 ± 0.7 kcal/mol, reaction energy 11.4 ± 0.7 kcal/mol

B[CH2:1][CH:2](O)[O:3]C(=C)CCC>>B/[CH:1]=[CH:2]/O.C=C(CCC)[OH:3]
broken C1–H4, C2–O3; formed O3–H4
barrier 51.1 ± 0.7 kcal/mol, reaction energy 9.2 ± 0.7 kcal/mol

B[CH2:1][CH:2](OC(=C)CCC)[OH:3]>>B/[CH:1]=[CH:2]/OC(=C)CCC.[OH2:3]
broken C1–H4, C2–O3; formed O3–H4
barrier 55.4 ± 0.7 kcal/mol, reaction energy 10.4 ± 0.7 kcal/mol

CC[C:1](CS)([Br:2])[S:3]O>>CC[C-:1](CS)[S+:3](O)[Br:2]
broken C1–Br2; formed Br2–S3
barrier 27.7 ± 0.6 kcal/mol, reaction energy 12.8 ± 0.6 kcal/mol

CC[C:1](CS)([Br:2])[S:3][OH:4]>>CC[C:1](CS)([S:3][Br:2])[OH:4]
broken C1–Br2, S3–O4; formed C1–O4, Br2–S3
barrier 41.2 ± 0.6 kcal/mol, reaction energy -11.2 ± 0.6 kcal/mol

CC[C:1](SO)([Br:2])[CH2:3]S>>CC/[C:1](SO)=[CH:3]/S.[BrH:2]
broken C1–Br2, C3–H4; formed Br2–H4
barrier 54.2 ± 0.6 kcal/mol, reaction energy 19.3 ± 0.6 kcal/mol

CC[C:1](Br)([CH2:2]S)[S:3]O>>CC/[C:1](Br)=[CH:2]/S.O[SH:3]
broken C1–S3, C2–H4; formed S3–H4
barrier 61.6 ± 0.6 kcal/mol, reaction energy 25.7 ± 0.6 kcal/mol

C[CH2:1][C:2](Br)(SO)[CH2:3][SH:4]>>C[CH2:1][CH2:3][C:2](Br)(SO)[SH:4]
broken C1–C2, C3–S4; formed C1–C3, C2–S4
barrier 100.0 ± 2.1 kcal/mol, reaction energy 2.0 ± 0.6 kcal/mol

O=C1CC[CH:2]=C1C=[CH2:1]>>O=C1CC[CH:2]2C1=C[CH2:1]2
formed C1–C2
barrier 52.6 ± 0.3 kcal/mol, reaction energy 28.1 ± 0.3 kcal/mol

C=CC1=CC[CH2:1]C1=[O:2]>>C=CC1=CC[CH:1]=C1[OH:2]
broken C1–H3; formed O2–H3
barrier 74.9 ± 0.3 kcal/mol, reaction energy 13.4 ± 0.3 kcal/mol

C=C[C:1]1=CC[CH2:2][C:3]1=O>>C=C/[CH:1]=C/C[CH:2]=[C:3]=O
broken C1–C3, C2–H4; formed C1–H4
barrier 82.5 ± 0.3 kcal/mol, reaction energy 28.5 ± 0.3 kcal/mol

O=C1C[CH2:2]C=C1C=[CH2:1]>>O=C1C[CH:2]=C/C1=C/[CH3:1]
broken C2–H3; formed C1–H3
barrier 90.4 ± 0.3 kcal/mol, reaction energy 1.3 ± 0.3 kcal/mol

C=CC1=C[CH2:1][CH2:2][C:3]1=O>>C=CC(/C=[CH:1]\[CH3:2])=[C:3]=O
broken C1–H4, C2–C3; formed C2–H4
barrier 95.6 ± 0.4 kcal/mol, reaction energy 26.2 ± 0.3 kcal/mol

C=CC1=C[CH2:1]CC1=[O:2]>>C=CC1=C([OH:2])C[CH:1]=C1
broken C1–H3; formed O2–H3
barrier 98.2 ± 0.3 kcal/mol, reaction energy 13.4 ± 0.3 kcal/mol

CC(C)C/C(=C/[CH3:1])[O:2][F:3]>>CC(C)CC(C=[CH2:1])=[O:2].[FH:3]
broken C1–H4, O2–F3; formed F3–H4
barrier 12.1 ± 2.1 kcal/mol, reaction energy -73.7 ± 0.6 kcal/mol

CC[C:2](=O)[CH2:3]C.NC1=C2C([SH:1])N2N1>>CC[C:2](=O)[S:1]C1C2=C(N)NN21.C[CH3:3]
broken S1–H4, C2–C3; formed S1–C2, H4–C3
barrier 65.2 ± 1.1 kcal/mol, reaction energy -4.2 ± 1.0 kcal/mol

CC[C:3](=O)[CH2:2]C.SC1C2=C([NH2:1])NN21>>CC[C:3](=O)[NH:1]C1=C2C(S)N2N1.C[CH3:2]
broken N1–H4, C2–C3; formed N1–C3, H4–C2
barrier 69.5 ± 0.9 kcal/mol, reaction energy -9.6 ± 0.9 kcal/mol

CC/C([O:3][CH2:2][CH3:1])=[C:4](/N)CC>>CCC(=[O:3])[CH:4](N)CC.[CH2:1]=[CH2:2]
broken C1–H5, C2–O3; formed C4–H5
barrier 44.3 ± 0.7 kcal/mol, reaction energy 8.6 ± 0.7 kcal/mol

CC/C(=[C:3](\CC)[O:2][CH2:1]C)[NH2:4]>>CCC([C:3](CC)([CH2:1]C)[OH:2])=[NH:4]
broken C1–O2, N4–H5; formed C1–C3, O2–H5
barrier 67.4 ± 0.8 kcal/mol, reaction energy -14.7 ± 0.7 kcal/mol

CCO/C(CC)=C(\[NH2:1])[CH2:2]C>>CCO/C(CC)=C(\[NH3+:1])[CH-:2]C
broken C2–H3; formed N1–H3
barrier 77.6 ± 0.7 kcal/mol, reaction energy 64.6 ± 0.7 kcal/mol

CC/C(N)=[C:2](/[O:1]CC)[CH2:3]C>>CCC(N)=[C:2]=[CH:3]C.CC[OH:1]
broken O1–C2, C3–H4; formed O1–H4
barrier 79.8 ± 0.7 kcal/mol, reaction energy 31.2 ± 0.7 kcal/mol

CSN=C1O[O:2][O:1]1>>C/[S+]=N\C(O[O-:2])=[O:1]
broken O1–O2
barrier 11.9 ± 2.1 kcal/mol, reaction energy -31.9 ± 2.1 kcal/mol

O1OC(=[N:3][S:2][CH3:1])O1>>O1OC(=[NH:3])O1.[CH2:1]=[S:2]
broken C1–H4, S2–N3; formed N3–H4
barrier 66.9 ± 0.5 kcal/mol, reaction energy 14.7 ± 0.5 kcal/mol